Calculated relative energies of isomers, kJ/mol (electronic energies, gas phase; best shapes found)

| isomer | energy |
|---|---|
| C/C=C/NC(C)=O | 0 |
| CC/C=N/C(C)=O | 30 ± 2 |
| CC/C=N\C(C)=O | 35 ± 2 |
| C/C=C/N=C(\C)O | 50 ± 2 |
| C=C(O)N/C=C/C | 108 ± 2 |

| isomer | energy |
|---|---|
| C/C=C(\C=C\NC)CCC | 0 |
| C/C=C(\C/C=N/C)CCC | 2 ± 3 |
| CCCC1=C[C@@H](NC)[C@H]1C | 56 ± 3 |

| isomer | energy |
|---|---|
| C=C1S[C@@H](C)C(=O)[C@@H]1C | 0 |
| Cc1ccoc1C(C)S | 18 ± 3 |
| C#C[C@@H](C)C(=O)[C@H](C)S | 148 ± 3 |
| C#C/C(C)=C(/O)C(C)S | 156 ± 3 |
| C#CC(C)/C(O)=C(\C)S | 176 ± 3 |

| isomer | energy |
|---|---|
| COC1CC=CCO1 | 0 |
| C=C/C=C\C(O)OC | 38 ± 1 |
| COCC1C=CCO1 | 41 ± 1 |
| CO/C=C/C=C\CO | 61 ± 1 |
| COC/C=C\C=C\O | 65 ± 1 |
| CO[C@@H]1C=C[C@@H]1CO | 104 ± 1 |